Calculated reactions (gas phase, electronic energies; machine-learned potential)

C[C:1](P)([CH3:2])[N:3]=C=[C:4]=O>>C[C:1](P)=[CH2:2].O=[CH:4]C#[N:3]
broken C1–N3, C2–H5; formed C4–H5
barrier 24.0 ± 0.6 kcal/mol

C[C:1](P)(N=[C:3]=C=O)[CH3:2]>>C/[C:1](P)=N/[C:3](=C=O)[CH3:2]
broken C1–C2; formed C2–C3
barrier 69.8 ± 0.6 kcal/mol

---

ClC(=[CH2:1])[N:2]1C=[CH:3]1>>ClC1=[CH:1][CH2:3]C=[N:2]1
broken C1–H4, N2–C3; formed C1–C3, C3–H4
barrier 16.9 ± 2.1 kcal/mol